Computed reactions and their energies (electronic energies, gas phase; reactants and products apart; closed-shell steps only; ±0.4 kcal/mol)

C=CCC(=O)O.F

| product | reaction energy (kcal/mol) |
|---|---|
| C=CCC(O)(O)F | -1.0 |
| C=CCC(=O)F.O | +5.8 |
| CC(F)CC(=O)O | -17.4 |
| O=C(O)CCCF | -14.8 |

C=Cc1ccco1.OO

| product | reaction energy (kcal/mol) |
|---|---|
| CC(OO)c1ccco1 | -17.9 |
| C=CC1=CC(OO)CO1 | -2.6 |
| C=CC1=CCC(OO)O1 | -9.7 |

C=CC(F)F.S

| product | reaction energy (kcal/mol) |
|---|---|
| CC(S)C(F)F | -24.2 |
| FC(F)CCS | -22.5 |

C=CCCO.S

| product | reaction energy (kcal/mol) |
|---|---|
| CC(S)CCO | -21.1 |
| OCCCCS | -19.7 |

C=CC(=O)O.S

| product | reaction energy (kcal/mol) |
|---|---|
| OC(O)=CCS | +2.5 |
| CC(S)C(=O)O | -20.4 |
| O=C(O)CCS | -21.5 |
| C=CC(=O)S.O | +6.6 |
| OC1(O)CC1S | +17.6 |

C=CC.S

| product | reaction energy (kcal/mol) |
|---|---|
| CC(C)S | -22.2 |
| CCCS | -20.6 |
| C.C=CS | +0.4 |
| C=C(C)S.[H][H] | +12.9 |

C=CN.S

| product | reaction energy (kcal/mol) |
|---|---|
| CC(N)S | -19.6 |
| C=CS.N | -1.4 |
| NCCS | -16.5 |

C=CCC=C.S

| product | reaction energy (kcal/mol) |
|---|---|
| C=CCC(C)S | -23.2 |
| C=CCCCS | -21.0 |